Calculated reactions (gas phase, no zero-point energy; relative to separate molecules; closed-shell steps only; machine-learned potential)

reaction, barrier (kcal/mol)
C=C(N)SN(C)OC >> C=NOC.CC(N)=S  32.1 ± 0.6
CCC(=S)C(C)(C)CC >> CC=C(C)C.CCC=S  65.7 ± 0.6
CCC(=S)C(C)(C)CC >> CCC(C)(C)C1CCS1  70.0 ± 2.1
CCC(=S)C(C)(C)CC >> C=C.CCC(C)(C)C=S  70.5 ± 2.1
CCC(=S)C(C)(C)CC >> C.C=C(CC)C(=S)CC  73.2 ± 2.1
C=C1C=COSC1(C)C >> CC1(C)SC/C1=C\C=O  48.1 ± 2.1
C=C1C=COSC1(C)C >> C=C=CC=O.CC(C)=S  60.1 ± 0.7
C=C1C=COSC1(C)C >> CC1(C)SOC2C=C1C2  74.1 ± 0.7
C=C1C=COSC1(C)C >> C[C@@]12C=COS[C@]1(C)C2  78.9 ± 2.1
C=C[SiH2]N.OC=C=S >> C=C[Si@@H](N)[C@@H](S)C=O  10.9 ± 0.6
C=C[SiH2]N.OC=C=S >> CC([SiH2]N)C(=S)C=O  23.5 ± 0.6
CCC1=C=CCSC1C >> C=CC#CCC.CC=S  36.5 ± 0.6
CCC1=C=CCSC1C >> C#C/C(=C\C)CC.C=S  36.9 ± 0.7
CCC1=C=CCSC1C >> C=C/C=C(\CC)C(C)=S  57.4 ± 0.6
CCC1=C=CCSC1C >> C/C=C(/C=C/C=S)CC  60.5 ± 0.7
CCC1=C=CCSC1C >> CCC1=C[C@@H]2CS[C@H]1C2  89.8 ± 0.7
CCC(=O)OC(C)F >> CC=O.CCC(=O)F  51.5 ± 0.6
CCC(=O)OC(C)F >> C=CF.CCC(=O)O  55.8 ± 0.6
CCC(=O)OC(C)F >> C/C=C(/O)OC(C)F  75.8 ± 0.6
CCC(=O)OC(C)F >> CC(F)OC1(O)CC1  93.7 ± 0.6
CCC(=O)OC(C)F >> CC(=O)F.CC[C]O  101.2 ± 0.6
C[C@@](O)(CO)[C@@](N)(O)F >> CC(O)(CO)C(N)=O.F  22.6 ± 0.6
C[C@@](O)(CO)[C@@](N)(O)F >> CC(O)(CO)C(=O)F.N  32.0 ± 0.6
C[C@@](O)(CO)[C@@](N)(O)F >> CC(O)(CO)C(=N)F.O  64.1 ± 0.7
C=C(Br)C(C)C/C=C\N >> C=CC(N)C/C(Br)=C\C  41.2 ± 0.6
C=C(Br)C(C)C/C=C\N >> C=CC(=C)Br.C=CCN  64.4 ± 0.6
C=C(Br)C(C)C/C=C\N >> Br.C=C=C(C)C/C=C\N  66.2 ± 0.6
C=C(Br)C(C)C/C=C\N >> C=C(Br)C(C)CCC=N  70.8 ± 0.6
C=C(Br)C(C)C/C=C\N >> C[C@@H]1C[C@H]2[C@@H](N)C[C@@]12Br  93.2 ± 0.6